Easiest reactions found, calculated (gas phase, no zero-point energy; reactants and products apart; closed-shell steps only; machine-learned potential)

reactant: C#CC1=CC1F.CSNC=O
product: CSN[C@H]1OC=C=C2[C@H]1[C@H]2F
barrier: 50.1 ± 0.8 kcal/mol
reaction energy: 19.9 ± 0.8 kcal/mol

reactant: O=C=C=NC=C1CCC1
product: C=CC(=C)/C=N\C=C=O
barrier: 47.2 ± 2.1 kcal/mol
reaction energy: -25.7 ± 0.6 kcal/mol

reactant: O=C=C=NC=C1CCC1
product: O=C=C/N=C/C1=CCC1
barrier: 72.9 ± 0.8 kcal/mol
reaction energy: -21.7 ± 0.7 kcal/mol

reactant: O=C=C=NC=C1CCC1
product: O=C=C/N=C\[C@@]12C[C@@H]1C2
barrier: 76.4 ± 2.1 kcal/mol
reaction energy: -2.2 ± 0.7 kcal/mol

reactant: C/C=C/CC(N)(O)CO
product: C/C=C/CC(=O)CO.N
barrier: 40.0 ± 0.6 kcal/mol
reaction energy: 9.9 ± 0.6 kcal/mol

reactant: C/C=C/CC(N)(O)CO
product: C=CCC.NC(=O)CO
barrier: 49.2 ± 0.6 kcal/mol
reaction energy: 2.8 ± 0.6 kcal/mol

reactant: C/C=C/CC(N)(O)CO
product: C/C=C/CC(=N)CO.O
barrier: 53.6 ± 0.6 kcal/mol
reaction energy: 13.7 ± 0.6 kcal/mol

reactant: C/C=C/CC(N)(O)CO
product: C=CCC.N=C(O)CO
barrier: 55.4 ± 0.6 kcal/mol
reaction energy: 15.5 ± 0.6 kcal/mol

reactant: C/C=C/CC(N)(O)CO
product: C/C=C/C=C(/N)CO.O
barrier: 63.8 ± 0.6 kcal/mol
reaction energy: 14.4 ± 0.6 kcal/mol

reactant: C/C=C/CC(N)(O)CO
product: C/C=C/C/C(N)=C/O.O
barrier: 65.2 ± 0.7 kcal/mol
reaction energy: 15.9 ± 0.6 kcal/mol

reactant: C=C(CO)CC[SiH2]C
product: C[SiH2]CCC1(C)CO1
barrier: 67.2 ± 0.6 kcal/mol
reaction energy: 6.6 ± 0.6 kcal/mol

reactant: C=C(CO)CC[SiH2]C
product: C=C(C)CC[SiH](C)O
barrier: 70.3 ± 0.6 kcal/mol
reaction energy: -45.2 ± 0.6 kcal/mol

reactant: C=C(CO)CC[SiH2]C
product: C[Si@H]1CC[C@@H](CO)C1
barrier: 71.9 ± 0.6 kcal/mol
reaction energy: -23.1 ± 0.6 kcal/mol

reactant: C=C(CO)CC[SiH2]C
product: C[SiH2]CC[C@H]1C[C@H]1O
barrier: 77.8 ± 0.6 kcal/mol
reaction energy: 7.3 ± 0.6 kcal/mol

reactant: C=C(CO)CC[SiH2]C
product: C=C1CC[Si@H](C)[C@H]1O.[H][H]
barrier: 79.6 ± 0.6 kcal/mol
reaction energy: 15.6 ± 0.6 kcal/mol

reactant: C=C(CO)CC[SiH2]C
product: CC/C(=C\[SiH2]C)CO
barrier: 85.5 ± 0.6 kcal/mol
reaction energy: -1.5 ± 0.6 kcal/mol

reactant: C=C(CO)CC[SiH2]C
product: C=CCC[SiH2]C.C=O
barrier: 91.0 ± 0.6 kcal/mol
reaction energy: 20.9 ± 0.6 kcal/mol

reactant: CPC1=C(C)C1.OC[C@H]1C[C@H]1F
product: CP[C@@H]1C[C@@]1(C)OC[C@H]1C[C@H]1F
barrier: 42.4 ± 0.8 kcal/mol
reaction energy: -34.5 ± 0.8 kcal/mol

reactant: C/C(=C\S)ON
product: CC1(ON)CS1
barrier: 46.1 ± 0.4 kcal/mol
reaction energy: -1.9 ± 0.4 kcal/mol

reactant: C/C(=C\S)ON
product: C=C(C=S)ON.[H][H]
barrier: 59.0 ± 0.4 kcal/mol
reaction energy: 34.4 ± 0.4 kcal/mol

reactant: C/C(=C\S)ON
product: CC(C=S)ON
barrier: 65.9 ± 0.4 kcal/mol
reaction energy: 3.7 ± 0.4 kcal/mol

reactant: C/C(=C\S)ON
product: CC(C=[SH+])O[NH-]
barrier: 73.8 ± 2.0 kcal/mol
reaction energy: 50.2 ± 2.0 kcal/mol

reactant: N=C[C@]1(O)SC[C@H]1Br
product: N=CC(=O)C(Br)CS
barrier: 37.1 ± 0.6 kcal/mol
reaction energy: -4.0 ± 0.6 kcal/mol

reactant: N=C[C@]1(O)SC[C@H]1Br
product: N/C=C(/O)C(Br)C=S
barrier: 52.8 ± 2.1 kcal/mol
reaction energy: 7.9 ± 0.6 kcal/mol

reactant: N=C[C@]1(O)SC[C@H]1Br
product: Br.N=CC1(O)C=CS1
barrier: 66.8 ± 0.6 kcal/mol
reaction energy: 22.9 ± 0.6 kcal/mol

reactant: C/C(O)=C/CN.CSC1CNO1
product: CS[C@H]1CN([C@@](C)(O)CCN)O1
barrier: 52.0 ± 0.8 kcal/mol
reaction energy: -21.9 ± 0.8 kcal/mol